Calculated reactions, lowest barriers found (gas phase, no zero-point energy; products apart; from a machine-learned potential, ±2 kJ/mol)

product, reaction energy, barrier (kJ/mol)

From CCNN=C=NC
CC=N.CNC#N	-73	161
CC/N=N/C=N/C	-21	240  ([1,3] hydrogen shift)
C/N=C\N=N.C=C	+102	258  (loss of ethylene)
CC=N.CN=C=N	-58	303
CNC1=NNCC1	-107	315